Computed reactant, transition state and product (gas phase, no zero-point energy; machine-learned potential, ±3 kJ/mol)

C/C=C1\OPOC1=C=S → CC1C(=S)C2=C1OPO2 (ring closure (ring of 4))

Reactant (Å):
C -0.89 -0.70 -2.02
C -0.15 -0.80 -0.73
C 0.19 0.25 0.03
O -0.08 1.56 -0.34
P 0.06 2.55 0.97
O 1.16 1.57 1.73
C 0.91 0.27 1.31
C 1.29 -0.77 2.04
S 1.75 -2.02 2.83
H -1.77 -1.34 -2.01
H -1.21 0.32 -2.21
H -0.26 -1.02 -2.85
H 0.15 -1.77 -0.36
H -1.09 2.06 1.66

Transition state (Å), 144 kJ/mol above it:
C -0.92 -1.13 -1.48
C 0.32 -0.68 -0.78
C 0.46 0.61 -0.20
O 0.02 1.85 -0.51
P 0.25 2.78 0.91
O 1.27 1.71 1.67
C 0.97 0.50 1.07
C 0.72 -0.81 1.38
S 0.40 -1.99 2.39
H -1.40 -1.93 -0.91
H -1.63 -0.32 -1.58
H -0.70 -1.53 -2.47
H 1.24 -1.21 -0.95
H -0.96 2.32 1.51

Product (Å), at 47 kJ/mol:
C -0.99 -1.38 -0.99
C 0.31 -0.78 -0.52
C 0.40 0.72 -0.29
O 0.51 1.95 -0.84
P 0.51 2.98 0.53
O 0.95 1.81 1.65
C 0.62 0.64 1.03
C 0.60 -0.81 1.04
S 0.82 -2.03 2.07
H -0.98 -2.46 -0.81
H -1.83 -0.96 -0.44
H -1.14 -1.21 -2.05
H 1.17 -1.18 -1.06
H -0.89 2.85 0.74

Changing bonds at start, saddle and product (Å; atoms numbered as listed): C2-C8 3.11, 2.20, 1.59